Easiest reactions found, calculated (electronic energies, gas phase; relative to separate molecules; products apart, ions in contact; closed-shell steps only)

# C/N=C(\C)C=N.FC(Cl)=C1NN1

| product | reaction energy (kcal/mol) | barrier (kcal/mol) | kind |
|---|---|---|---|
| CN[C@@](C)(C=N)[C@](F)(Cl)C1=NN1 | -18.3 ± 0.8 | 13.3 ± 0.8 | addition |
| C/N=C(\C)[C@@H](N)[C@@](F)(Cl)C1=NN1 | -24.9 ± 0.8 | 17.2 ± 0.8 | addition |
| C=N[C@@](C)(C=N)C1([C@@H](F)Cl)NN1 | -35.6 ± 0.8 | 37.8 ± 0.9 | addition |


# CO/C=C(/C(C)=O)C(C)C

| product | reaction energy (kcal/mol) | barrier (kcal/mol) | kind |
|---|---|---|---|
| C=C(O)/C(=C/OC)C(C)C | +13.6 ± 0.4 | 64.7 ± 0.4 | [1,3] hydrogen shift |
| C=C(C(C)=O)C(C)C.C=O | +13.2 ± 0.4 | 78.6 ± 2.0 | loss of formaldehyde |
| CO[C@@H]1CC(=O)[C@H]1C(C)C | +6.5 ± 0.4 | 80.2 ± 0.4 |  |


# C/C(CO)=C(/N)C(=O)O

| product | reaction energy (kcal/mol) | barrier (kcal/mol) | kind |
|---|---|---|---|
| CC(CO)C(=[NH2+])C(=O)[O-] | +9.1 ± 0.6 | 36.3 ± 0.6 | [1,4] hydrogen shift |
| C=C(C)C(=N)C(=O)O.O | +9.4 ± 0.6 | 41.6 ± 0.6 | loss of water |
| C=C(CO)C(N)=C=O.O | +43.1 ± 0.6 | 70.4 ± 0.6 | loss of water |


# CN1CCC(F)C=C1C=O

| product | reaction energy (kcal/mol) | barrier (kcal/mol) | kind |
|---|---|---|---|
| C/N=C(C=O)/C=C/F.C=C | +48.2 ± 0.7 | 65.6 ± 0.8 | retro-[4+2] cycloaddition |
| CC/C(F)=C\C(C=O)=N\C | +17.4 ± 0.7 | 99.7 ± 2.1 |  |


# C/C(CCl)=C(/N=N)C(C)C

| product | reaction energy (kcal/mol) | barrier (kcal/mol) | kind |
|---|---|---|---|
| Cc1c[nH]nc1C(C)C.Cl | -32.4 ± 0.7 | 30.3 ± 0.7 | loss of hydrogen chloride |
| CC(=C\Cl)/C(=N\N)C(C)C | -7.4 ± 0.7 | 39.9 ± 0.7 | [1,5] hydrogen shift |
| CC(C)C1=NNCC1(C)Cl | -23.7 ± 0.7 | 54.6 ± 0.7 |  |
| C=C(C)C(N=N)=C(C)C.Cl | +17.2 ± 0.7 | 60.8 ± 0.7 | loss of hydrogen chloride |
| C/C(=C/C(C)C)CCl.N#N | -53.1 ± 0.7 | 61.1 ± 0.7 | loss of nitrogen |
| C/C(CCl)=C1/[N-][NH2+]CC1C | +17.6 ± 0.7 | 61.4 ± 0.8 |  |
| C=C(CCl)/C(=N/N)C(C)C | -4.4 ± 0.7 | 91.2 ± 0.7 | [1,5] hydrogen shift |


# COC(O)(O)C(C)N

| product | reaction energy (kcal/mol) | barrier (kcal/mol) | kind |
|---|---|---|---|
| COC(=O)C(C)N.O | +0.2 ± 0.6 | 38.5 ± 0.6 | loss of water |
| CC(N)C(=O)O.CO | +4.5 ± 0.6 | 40.1 ± 0.6 | loss of methanol |


# CN(C)OC(N)=O

| product | reaction energy (kcal/mol) | barrier (kcal/mol) | kind |
|---|---|---|---|
| C=NC.NC(=O)O | -22.2 ± 0.5 | 37.4 ± 0.5 |  |
| CN(C)OC(=N)O | +14.3 ± 0.5 | 54.1 ± 0.5 | [1,3] hydrogen shift |


# C=CC(CC)(CF)C(C)(C)O

| product | reaction energy (kcal/mol) | barrier (kcal/mol) | kind |
|---|---|---|---|
| C/C=C(\CC)CF.CC(C)=O | +4.1 ± 0.8 | 41.3 ± 0.8 | loss of acetone |
| CC[C@@]1(CF)[C@@H](C)OC1(C)C | +0.1 ± 0.8 | 68.3 ± 0.8 |  |
| C=CC(CC)(CF)C(=C)C.O | +14.5 ± 0.8 | 70.0 ± 0.8 | loss of water |
| C.C=CC(CC)(CF)C(C)=O | +5.4 ± 0.8 | 86.2 ± 0.8 | loss of methane |
| C.C=CC(CC)(CF)C(=C)O | +17.6 ± 0.8 | 91.2 ± 2.2 | loss of methane |


# COC(C)(S)OCP

| product | reaction energy (kcal/mol) | barrier (kcal/mol) | kind |
|---|---|---|---|
| COC(C)=S.OCP | +4.1 ± 0.6 | 36.1 ± 0.6 |  |
| CC(=S)OCP.CO | +6.5 ± 0.6 | 39.5 ± 0.6 | loss of methanol |
| C=C(OC)OCP.S | +22.5 ± 0.6 | 40.7 ± 0.6 | loss of hydrogen sulfide |
| C=P.COC(C)(O)S | +12.8 ± 0.6 | 56.2 ± 0.6 |  |
| C=P.COC(C)=O.S | +5.3 ± 0.6 | 62.2 ± 0.6 |  |
| C=C(S)OC.OCP | +22.0 ± 0.6 | 74.8 ± 0.6 |  |
| C.COC(=S)OCP | -0.1 ± 0.6 | 78.4 ± 0.6 | loss of methane |


# C=C/C(C)=C(\S)SC

| product | reaction energy (kcal/mol) | barrier (kcal/mol) | kind |
|---|---|---|---|
| C/C=C(/C)C(=S)SC | -10.0 ± 0.6 | 22.8 ± 0.6 | [1,5] hydrogen shift |


# CNC(C)OCS

| product | reaction energy (kcal/mol) | barrier (kcal/mol) | kind |
|---|---|---|---|
| C=S.CNC(C)O | +19.1 ± 0.5 | 38.4 ± 0.5 |  |
| C/C=N/C.OCS | +13.3 ± 0.5 | 47.6 ± 0.5 |  |
| CC=O.CNCS | +9.7 ± 0.5 | 68.8 ± 0.5 | loss of acetaldehyde |
| C=COCS.CN | +24.7 ± 0.5 | 75.6 ± 0.5 | loss of methylamine |
| C/C=[NH+]/C.C=O.[SH-] | +78.3 ± 2.1 | 85.8 ± 2.1 |  |
| C.C/N=C\OCS | +13.9 ± 0.5 | 89.0 ± 0.5 | loss of methane |
| CC=N.COCS | +19.2 ± 0.5 | 97.0 ± 0.5 |  |
| C.C/N=C/OCS | +8.3 ± 0.5 | 100.8 ± 0.5 | loss of methane |


# C=CC(=O)SO.Oc1ncc[nH]1

| product | reaction energy (kcal/mol) | barrier (kcal/mol) | kind |
|---|---|---|---|
| O=C(CCC1C=NC(O)=N1)SO | -15.2 ± 0.8 | 41.9 ± 0.8 | addition |
| O=C(CCn1ccnc1O)SO | -21.4 ± 0.8 | 56.3 ± 0.8 | addition |